Computed reactions, easiest found (gas phase, electronic energies; relative to separate molecules; products apart, ions in contact; closed-shell steps only)

From C=C(CC)C(=O)[C@]1(Cl)B[C@H]1N
  C=C(CC)C(=O)/C(Cl)=[BH-]\C=[NH2+]   activation energy 0.9 ± 0.8 kcal/mol   ΔE -25.5 ± 0.8 kcal/mol

---

From C=NCNOC.SC1=CS1
  CON/C=N/C[C@H]1S[C@@H]1S   activation energy 14.6 ± 0.7 kcal/mol   ΔE -62.6 ± 0.8 kcal/mol
  CON/C=N/CC1(S)CS1   activation energy 20.5 ± 0.7 kcal/mol   ΔE -64.3 ± 0.8 kcal/mol
  C=NCN[O+](C)/C=C(\[S-])S   activation energy 23.7 ± 0.7 kcal/mol   ΔE -10.9 ± 0.7 kcal/mol

---

From C=NC=C=CO.OC1CBPC1
  O/C=C\C=N/CP1BCC(O)C1   activation energy 14.5 ± 0.8 kcal/mol   ΔE -43.4 ± 0.8 kcal/mol
  C=[NH+]C=C=CO[BH-]1CC(O)CP1   activation energy 31.0 ± 0.8 kcal/mol   ΔE -11.2 ± 0.9 kcal/mol
  C=N/C=C\[C@H](O)O[C@H]1CBPC1   activation energy 35.3 ± 0.8 kcal/mol   ΔE -37.9 ± 0.8 kcal/mol

---

From C#CC(F)=C=C
  C=C1C2=CC12F   activation energy 51.8 ± 0.4 kcal/mol   ΔE 23.2 ± 0.4 kcal/mol
  C=C=C=C=CF   activation energy 72.6 ± 0.4 kcal/mol   ΔE 1.8 ± 0.4 kcal/mol
  C#CC1=C(F)C1   activation energy 73.6 ± 2.1 kcal/mol   ΔE 18.3 ± 0.4 kcal/mol
  C=C=C1C=C1F   activation energy 79.8 ± 2.1 kcal/mol   ΔE 25.8 ± 0.4 kcal/mol
  C#CC(F)C#C   activation energy 115.2 ± 2.2 kcal/mol   ΔE 4.7 ± 0.4 kcal/mol

---

From C[SiH2]C1=CCN=C1
  C[SiH2]C1=CN=CC1   activation energy 27.3 ± 0.5 kcal/mol   ΔE 0.4 ± 0.5 kcal/mol
  C[SiH2]c1cc[nH]c1   activation energy 34.4 ± 0.5 kcal/mol   ΔE -15.7 ± 0.5 kcal/mol
  [C-]#[N+]C/C=C/[SiH2]C   activation energy 80.9 ± 0.5 kcal/mol   ΔE 23.4 ± 0.5 kcal/mol

---

From CC1=CC(Br)NN1
  Cc1cc[nH][nH+]1.[Br-]   activation energy 1.2 ± 0.5 kcal/mol   ΔE -23.1 ± 0.5 kcal/mol
  Br.Cc1ccn[nH]1   activation energy 2.8 ± 0.5 kcal/mol   ΔE -12.9 ± 0.5 kcal/mol
  Cc1cc(Br)[nH]n1.[H][H]   activation energy 74.1 ± 0.5 kcal/mol   ΔE 6.7 ± 0.5 kcal/mol

---

From CC(=O)[S+]=C=NCN(C)C
  CC(=O)[N+](C)(C)CN=C=S   activation energy 10.0 ± 0.7 kcal/mol   ΔE -19.8 ± 0.7 kcal/mol
  C=C(O)[S+]=C=NCN(C)C   activation energy 78.7 ± 0.7 kcal/mol   ΔE 18.6 ± 0.7 kcal/mol

---

From C=C1C(Cl)=C(C)CCC1C
  CC1=CCC(C)C(C)=C1Cl   activation energy 70.0 ± 0.7 kcal/mol   ΔE -0.1 ± 0.7 kcal/mol
  C=C1[C@]2(C)CC[C@H](C)[C@]12Cl   activation energy 79.6 ± 2.1 kcal/mol   ΔE 23.3 ± 0.7 kcal/mol
  C=C1CCC(C)C(C)=C1Cl   activation energy 86.8 ± 0.8 kcal/mol   ΔE 0.6 ± 0.7 kcal/mol

---

From C[C@H](N)N[C@@H](CN)SBO
  C/C=N\C(CN)SBO.N   activation energy 52.6 ± 0.7 kcal/mol   ΔE 15.6 ± 0.7 kcal/mol
  CC=N.NCC(N)SBO   activation energy 61.8 ± 0.7 kcal/mol   ΔE 12.5 ± 0.7 kcal/mol
  C=CN.NCC(N)SBO   activation energy 70.0 ± 0.7 kcal/mol   ΔE 15.5 ± 0.7 kcal/mol
  C[C@H](N)N[C@@H](CN)B(O)S   activation energy 78.3 ± 0.7 kcal/mol   ΔE -10.4 ± 0.7 kcal/mol

---

From C[C@H]1CCC2=NO[C@H]21
  CC(C=O)CCC#N   activation energy 26.4 ± 2.1 kcal/mol   ΔE -63.3 ± 0.6 kcal/mol
  CC1C=C(N=O)CC1   activation energy 27.1 ± 0.6 kcal/mol   ΔE -13.3 ± 0.6 kcal/mol
  C=CCCC1=CON1   activation energy 56.2 ± 0.6 kcal/mol   ΔE 19.2 ± 0.6 kcal/mol
  C/C=C/CC1=CON1   activation energy 80.0 ± 0.7 kcal/mol   ΔE 16.6 ± 0.6 kcal/mol

---

From C=C(C)CC(N)C(C)=O
  C=C(C)C.CC(=O)C=N   activation energy 45.6 ± 0.7 kcal/mol   ΔE 19.6 ± 0.6 kcal/mol
  C=C(C)/C=C/C(C)=O.N   activation energy 62.1 ± 0.6 kcal/mol   ΔE 9.1 ± 0.6 kcal/mol
  C=C(C)C[C@H]1N[C@@]1(C)O   activation energy 65.4 ± 0.7 kcal/mol   ΔE 20.1 ± 0.6 kcal/mol
  C=C(C)CC(N)C(=C)O   activation energy 72.3 ± 0.6 kcal/mol   ΔE 12.2 ± 0.6 kcal/mol
  C[C@]12CO[C@@]1(C)[C@H](N)C2   activation energy 76.8 ± 0.7 kcal/mol   ΔE 25.0 ± 0.6 kcal/mol
  C=C(C)/C=C/N.CC=O   activation energy 79.7 ± 0.6 kcal/mol   ΔE 21.9 ± 0.6 kcal/mol
  CC(=O)[C@H]1C[C@@H](C)CN1   activation energy 96.8 ± 0.6 kcal/mol   ΔE -9.8 ± 0.6 kcal/mol

---

From CC(=C\N)/N=C\O
  C/C(CN)=N/C=O   activation energy 28.1 ± 0.5 kcal/mol   ΔE -4.5 ± 0.5 kcal/mol